Lowest calculated barriers found (gas phase, no zero-point energy; reactants and products apart; closed-shell steps only; from a machine-learned potential)

reactant: C=N[C@](C)(CC)[C@H](C)O
product: CC/C(C)=N/C.CC=O
barrier: 1.98 ± 0.03 eV
reaction energy: +0.44 ± 0.03 eV

reactant: C=N[C@](C)(CC)[C@H](C)O
product: C.C=NC(C)(C=O)CC
barrier: 3.82 ± 0.03 eV
reaction energy: +0.54 ± 0.03 eV

reactant: C=N[C@](C)(CC)[C@H](C)O
product: C=NC(C)CC.CC=O
barrier: 3.87 ± 0.03 eV
reaction energy: +0.56 ± 0.03 eV

reactant: C=C1C(S)CCN1C=S
product: C[C@]12S[C@H]1CCN2C=S
barrier: 1.75 ± 0.03 eV
reaction energy: -0.17 ± 0.03 eV

reactant: C=C1C(S)CCN1C=S
product: C=C1[C@H]2CCN1[C@H](S)S2
barrier: 2.07 ± 0.03 eV
reaction energy: +0.62 ± 0.03 eV

reactant: C=C1C(S)CCN1C=S
product: C#CC(S)CC/N=C/S
barrier: 3.04 ± 0.03 eV
reaction energy: +1.96 ± 0.03 eV

reactant: C=C1C(S)CCN1C=S
product: SC1=C2CSCN2CC1
barrier: 3.12 ± 0.03 eV
reaction energy: +0.11 ± 0.03 eV

reactant: C=C1C(S)CCN1C=S
product: C=C(C=S)N(C=S)CC
barrier: 3.50 ± 0.03 eV
reaction energy: +0.80 ± 0.03 eV

reactant: C=C1C(S)CCN1C=S
product: C1CC2SCC2=N1.C=S
barrier: 3.74 ± 0.09 eV
reaction energy: +1.87 ± 0.03 eV

reactant: C=C1C(S)CCN1C=S
product: C=CC(S)/C(C)=N/C=S
barrier: 4.00 ± 0.09 eV
reaction energy: +0.94 ± 0.03 eV

reactant: CCC=C=O.CSNC1CC1
product: CC/C=C(/O)N(SC)C1CC1
barrier: 1.14 ± 0.03 eV
reaction energy: -0.65 ± 0.03 eV

reactant: CCC=C=O.CSNC1CC1
product: CCCC(=O)N(SC)C1CC1
barrier: 1.86 ± 0.03 eV
reaction energy: -1.71 ± 0.03 eV

reactant: CCC(N)(N)C(C)N
product: CCC(=N)C(C)N.N
barrier: 2.44 ± 0.02 eV
reaction energy: +0.54 ± 0.02 eV

reactant: CCC(N)(N)C(C)N
product: C.CCC(N)(N)C=N
barrier: 3.77 ± 0.09 eV
reaction energy: +0.70 ± 0.02 eV

reactant: CCC(N)(N)C(C)N
product: CC.CC(N)C(=N)N
barrier: 3.94 ± 0.02 eV
reaction energy: +0.32 ± 0.02 eV

reactant: CCC(N)(N)C(C)N
product: CCC(N)(N)C(C)=N.[H][H]
barrier: 4.28 ± 0.03 eV
reaction energy: +1.24 ± 0.02 eV